Isomers by computed energy, kJ/mol (gas phase, no zero-point energy; best shapes found; ±2 kJ/mol)

| isomer | energy |
|---|---|
| CCCCC(C=N)CCBr | 0 |
| CCCC/C(=C\N)CCBr | 2 |
| CCCC[C@@H]1C[C@H](Br)[C@H]1N | 18 |

| isomer | energy |
|---|---|
| N#CC(Cl)C(=O)F | 0 |
| N#C/C(Cl)=C(\O)F | 52 |
| N=C=C(Cl)C(=O)F | 60 |
| OC(F)=C=C=NCl | 289 |

| isomer | energy |
|---|---|
| OC1CC=NC1 | 0 |
| C=N/C=C/CO | 88 |
| OCC1C=NC1 | 114 |

| isomer | energy |
|---|---|
| CO/C=C(/Cl)COC(C)=O | 0 |
| CO/C=C(/Cl)C(O)C(C)=O | 35 |
| CO/C=C(/Cl)[C@@H]1O[C@@]1(C)O | 123 |

| isomer | energy |
|---|---|
| C=NNC(=O)SC=S | 0 |
| C=NN1SCSC1=O | 14 |
| C/N=N/C(=O)SC=S | 48 |
| C#[N+]/N=C(\[O-])SCS | 109 |

| isomer | energy |
|---|---|
| NC1SSCOC1=O | 0 |
| NC1=C(O)OCSS1 | 51 |
| NC(=C=O)SSCO | 97 |
| O[C@@]12N[C@@H]1SSCO2 | 121 |